Isomers by computed energy, kcal/mol (gas phase, no zero-point energy; best shapes found)

CNc1[nH+][c-]c(Br)c(C)c1C  0.0
CNC1=N[C]C(Br)=C(C)C1C  29.5 ± 2.1
C=C1C(NC)=N[C][C@@H](Br)[C@H]1C  31.3 ± 0.8
CNC1=C(C)C(C)C(Br)=C=N1  32.1 ± 0.8